Computed reactions and barriers (gas phase, no zero-point energy; products apart)

reactant: CC1=C(N)[CH2:1][CH:2]1SN=C=O
product: C/C(C(N)=[CH2:1])=[CH:2]/SN=C=O
bonds: broken C1–C2
barrier: 36 ± 1 kcal/mol
reaction energy: -2 ± 1 kcal/mol

reactant: C[C:1]1=C([NH2:2])CC1S[N:3]=[C:4]=O
product: C[C@@:1]12C(=[NH:2])C[C@@H]1S[NH:3][C:4]2=O
bonds: broken N2–H5; formed C1–C4, N3–H5
barrier: 39 ± 1 kcal/mol
reaction energy: -10 ± 1 kcal/mol

reactant: CC1=[C:1](N)C[CH:2]1[S:3]N=[C:4]=O
product: CC1=[CH:2]C[C:1]1(N)[C:4](=O)N=[S:3]
bonds: broken C2–S3; formed C1–C4
barrier: 46 ± 2 kcal/mol
reaction energy: 37 ± 2 kcal/mol

reactant: N[C:2]1=C([CH3:1])C(S[N:3]=[C:4]=O)C1
product: N[C@@:2]12C[C@@H](S[N:3]1[CH:4]=O)C2=[CH2:1]
bonds: broken C1–H5; formed C2–N3, C4–H5
barrier: 58 ± 1 kcal/mol
reaction energy: 18 ± 1 kcal/mol

reactant: CC1=C(N)C[CH:1]1[S:2][N:3]=C=O
product: CC1=C(N)C[C:1]1=[S:2].O=C=[NH:3]
bonds: broken C1–H4, S2–N3; formed N3–H4
barrier: 65 ± 1 kcal/mol
reaction energy: -4 ± 1 kcal/mol

reactant: CC1=[C:1]([NH2:2])[CH2:3]C1SN=C=O
product: CC(C(SN=C=O)[CH3:3])=[C:1]=[NH:2]
bonds: broken C1–C3, N2–H4; formed C3–H4
barrier: 96 ± 1 kcal/mol
reaction energy: 5 ± 1 kcal/mol